Computed reactions, easiest found (gas phase, electronic energies; reactants and products apart; closed-shell steps only; ±0.6 kcal/mol)

From CC=C=C(COC)C(C)ON
* COCC1=C[C@@H](C)C[C@@H]1ON, activation energy 111.3 kcal/mol, ΔE = -26.8 kcal/mol

From CO[C@@H](CO)[C@@H](O)ON
* COC(C=O)CO.NO, activation energy 56.2 kcal/mol, ΔE = 16.3 kcal/mol
* CO/C(=C\O)CO.NO, activation energy 68.5 kcal/mol, ΔE = 22.5 kcal/mol
* CO/C(=C/ON)CO.O, activation energy 71.1 kcal/mol, ΔE = 20.3 kcal/mol
* C=C(OC)C(O)ON.O, activation energy 75.5 kcal/mol, ΔE = 9.1 kcal/mol
* CO.NOC(O)/C=C\O, activation energy 77.6 kcal/mol, ΔE = 11.0 kcal/mol
* COCCO.NOC=O, activation energy 89.0 kcal/mol, ΔE = 4.4 kcal/mol

From C#CCOCCl.CCC1C=CC1
* C=C(COCCl)C1C=C(CC)C1, activation energy 34.0 kcal/mol, ΔE = -43.8 kcal/mol
* CC[C@H]1C[C@@H](C=C=COCCl)C1, activation energy 34.5 kcal/mol, ΔE = -28.9 kcal/mol
* C=C(COCCl)[C@@H]1C=C[C@H]1CC, activation energy 34.7 kcal/mol, ΔE = -41.4 kcal/mol